Calculated relative energies of isomers, kcal/mol (gas phase, electronic energies; best shapes found; machine-learned potential, ±0.6 kcal/mol)

| isomer | energy |
|---|---|
| CC1=CCC1=C=C=NO | 0 |
| C=C/C(C)=C\C#CN=O | 1 |
| CC1=CCC1C#CN=O | 15 |

| isomer | energy |
|---|---|
| NCC1(O)CCSC1 | 0 |
| CCSCC(=O)CN | 7 |
| CCS/C=C(/O)CN | 16 |
| CCSC/C(O)=C\N | 18 |

| isomer | energy |
|---|---|
| C/C=N\C(N)C(=O)SC | 0 |
| CSC1=C(N)NC(C)O1 | 4 |
| C/C=N/C(N)=C(\O)SC | 7 |
| C/C=[NH+]/C(N)=C(\[O-])SC | 10 |

| isomer | energy |
|---|---|
| C=C=CC(=S)CON=C | 0 |
| C#C/C=C(\S)CON=C | 2 |
| C=C=C/C(S)=C\ON=C | 2 |
| C=C=CC(=C)SCN=O | 10 |
| C=C1C=C2CON1CS2 | 23 |